Loss of ketene, calculated barrier and reaction energy (gas phase, no zero-point energy; products apart; closed-shell steps only; machine-learned potential, ±0.5 kcal/mol)

(barrier, reaction energy; kcal/mol)
C/C=C(\Cl)SCC=O → C=C=O.CCC(=S)Cl: 57, +16
C=CC(C)(CC)CC=O → C/C=C(/C)CC.C=C=O: 67, +18
C#COC(=O)C(O)S → C=C=O.O=C=C(O)S: 51, +5
CC(=O)C1(C)C=CCC1 → C=C=O.CC1=CCCC1: 73, +27
C=C(O)PC(C)C → C=C=O.CC(C)P: 79, +18